[R]C=CN(C)C with hydrazine (addition): computed barriers against R (gas phase, no zero-point energy; relative to separate molecules; closed-shell steps only; lowest routes found; ±0.7 kcal/mol)

R = 2-thienyl: CN(C)/C=C/c1cccs1.NN → CN(C)C(Cc1cccs1)NN

| R | barrier (kcal/mol) | reaction energy (kcal/mol) |
|---|---|---|
| cyano | 44.1 | -13.6 |
| acetamido | 45.6 | -18.3 |
| oxiranyl | 47.1 | -16.6 |
| H | 49.3 | -18.3 |
| 2-thienyl | 49.8 | -15.4 |
| amino | 51.4 | -19.5 |